[1,2] hydrogen shift, calculated (gas phase, no zero-point energy; closed-shell steps only)

barrier in kcal/mol
COC1=NNC(=C=C=O)C1 | COC1=[NH+]N=C(C#C[O-])C1 | 70.9 ± 0.7
Cc1ccc([CH+]CO)cc1 | Cc1ccc(CC=[OH+])cc1 | 18.1 ± 0.4
COC1=NNC(=C=C=O)C1 | COC1C=C(C#C[O-])[NH+]=N1 | 59.2 ± 0.7
CNC/C(Cl)=C(\C)C1O[SiH2]1 | CNC/C(Cl)=C(\C)C1[OH+][SiH-]1 | 57.3 ± 0.7
COC1(SC)CNC=NO1 | COC1(SC)CN[C]NO1 | 67.2 ± 0.7
CCC/C=C(CC)/C(C)=N/S | CCC/C=C(CC)/C(C)=[NH+]/[S-] | 52.7 ± 0.8
Cc1ccc([CH+]CO)cc1 | Cc1ccc(/C=C/[OH2+])cc1 | 55.8 ± 0.5
CCC=[SH+] | C[CH+]CS | 27.5 ± 0.3
CCC1=NCC(=O)O1 | CCc1[nH+]cc([O-])o1 | 64.7 ± 0.6
CCOCN1OC[C@@H]2N[C@@H]21 | CCOCN1OC[C-]2[NH2+]C21 | 73.9 ± 0.7
COC1=NNC(=C=C=O)C1 | COC1=[N+]=NC(C#C[O-])C1 | 71.6 ± 0.8
C=C/C(=N\C)S/C=C/C | C=C/C(=[NH+]\[CH2-])S/C=C/C | 73.2 ± 0.6